Computed reactions and their energies (gas phase, no zero-point energy; reactants and products apart; closed-shell steps only; from a machine-learned potential, ±0.6 kcal/mol)

reactant: C=C(/C=C/C)N(C)O
product: C/C=C/C(C)=[N+](\C)[O-]
reaction energy: -8 kcal/mol

reactant: C=C(/C=C/C)N(C)O
product: C=NC(=C)/C=C/C.O
reaction energy: -23 kcal/mol

reactant: CCC(=S)CCCN
product: CC/C(S)=C\CCN
reaction energy: +5 kcal/mol

reactant: CCC(=S)CCCN
product: C/C=C(\S)CCCN
reaction energy: +2 kcal/mol

reactant: CCC(=S)CCCN
product: CC[C@@]1(S)C[C@H]1CN
reaction energy: +11 kcal/mol

reactant: CCC(=S)CCCN
product: C=CCC(=S)CC.N
reaction energy: +16 kcal/mol

reactant: C[C@@H]1C[C@@H]2N=CS[C@@H]2C1
product: CC1CC/C(=N\C=S)C1
reaction energy: +16 kcal/mol

reactant: C[C@@H]1C[C@@H]2N=CS[C@@H]2C1
product: C[C@H]1C[C@@H]2[C@H](C1)N2C=S
reaction energy: +33 kcal/mol

reactant: C[C@@H]1C[C@@H]2N=CS[C@@H]2C1
product: CC1CC=C(NC=S)C1
reaction energy: +9 kcal/mol

reactant: C[C@@H]1C[C@@H]2N=CS[C@@H]2C1
product: C=N[C@H]1C[C@@H](C)CC1=S
reaction energy: +25 kcal/mol

reactant: FCC1=C(S)C1.OC1=NCC=C1
product: FCC1=C(S)C1.O=C1C=CCN1
reaction energy: -10 kcal/mol

reactant: FCC1=C(S)C1.OC1=NCC=C1
product: OC1=NCC[C@@H]1[C@@]1(CF)CC1=S
reaction energy: -37 kcal/mol

reactant: FCC1=C(S)C1.OC1=NCC=C1
product: OC1=NC[C@@H]([C@@]2(CF)CC2=S)C1
reaction energy: -38 kcal/mol

reactant: FCC1=C(S)C1.OC1=NCC=C1
product: OC1=NC[C@@H]([C@]2(CF)CC2=S)C1
reaction energy: -38 kcal/mol

reactant: FCC1=C(S)C1.OC1=NCC=C1
product: OC1=NCC[C@@H]1[C@]1(CF)CC1=S
reaction energy: -37 kcal/mol

reactant: FCC1=C(S)C1.OC1=NCC=C1
product: OC1C=CCN1SC1=C(CF)C1
reaction energy: +4 kcal/mol

reactant: C#CP(N)CN.C=C(O)NCl
product: C=C(CC(=O)NCl)P(N)CN
reaction energy: -57 kcal/mol

reactant: C#CP(N)CN.C=C(O)NCl
product: NCP(N)/C=C/C/C(O)=N\Cl
reaction energy: -49 kcal/mol

reactant: CC(C)=C(C)/C(O)=C(/C)O
product: CC(=O)/C(O)=C(/C)C(C)C
reaction energy: -13 kcal/mol

reactant: CC(C)=C(C)/C(O)=C(/C)O
product: C/C(O)=C(\O)[C@@]1(C)C[C@@H]1C
reaction energy: +11 kcal/mol

reactant: CC(C)=C(C)/C(O)=C(/C)O
product: C.CC(=O)C(O)=C=C(C)C
reaction energy: +22 kcal/mol

reactant: CC(C)=C(C)/C(O)=C(/C)O
product: C=C(C)C(C)=C=C(C)O.O
reaction energy: +24 kcal/mol